Computed activation energies (gas phase, no zero-point energy; relative to separate molecules)

reaction, barrier (kcal/mol)
C=P.CC(C)(C)c1ccccc1 -> CC(C)(C)C1=C[C@H]2C=C[C@@H]1PC2 | 18.3 ± 0.9
C=P.CC(C)(C)c1ccccc1 -> C=P[C@@H]1C=C[C@@H](C(C)(C)C)C=C1 | 44.8 ± 0.9
C=P.CN(C)c1ccccc1 -> CN(C)C1=C[C@H]2C=C[C@@H]1PC2 | 17.7 ± 0.8
C=P.CN(C)c1ccccc1 -> C=PC1(N(C)C)C=CC=CC1 | 46.2 ± 2.2
C=P.CN(C)c1ccccc1 -> C=PC1CC=CC=C1N(C)C | 47.0 ± 0.9
C=P.CN(C)c1ccccc1 -> C/N=C1/C=CC=CC1CPC | 74.8 ± 2.1